Computed activation energies (gas phase, electronic energies)

reactant: C=C(N)N(CO)NOC
product: C=O.CON/N=C(/C)N
barrier: 25.2 ± 0.6 kcal/mol

reactant: C=C(N)N(CO)NOC
product: CONN(CO)C(C)=N
barrier: 54.0 ± 0.6 kcal/mol

reactant: C=C(N)N(CO)NOC
product: CC/C(N)=N\CO.N=O
barrier: 81.0 ± 0.8 kcal/mol


reactant: ClC1OCC(Br)=C1Br
product: Brc1cocc1Br.Cl
barrier: 34.5 ± 0.6 kcal/mol

reactant: ClC1OCC(Br)=C1Br
product: ClC1(Br)COC=C1Br
barrier: 39.7 ± 0.6 kcal/mol

reactant: ClC1OCC(Br)=C1Br
product: Cl[C@]1(Br)[C@@H]2OC[C@@]21Br
barrier: 53.2 ± 0.6 kcal/mol

reactant: ClC1OCC(Br)=C1Br
product: C=C(Br)C(Cl)(Br)C=O
barrier: 56.4 ± 0.6 kcal/mol

reactant: ClC1OCC(Br)=C1Br
product: Clc1occ(Br)c1Br.[H][H]
barrier: 64.4 ± 0.6 kcal/mol

reactant: ClC1OCC(Br)=C1Br
product: Cl[C@H]1O[C@@H](Br)C=C1Br
barrier: 75.5 ± 0.6 kcal/mol

reactant: ClC1OCC(Br)=C1Br
product: ClC1(Br)C=C(Br)CO1
barrier: 85.3 ± 2.1 kcal/mol